Isomers by computed energy, kcal/mol (gas phase, no zero-point energy; best shapes found; ±0.6 kcal/mol)

| isomer | energy |
|---|---|
| O=C1C[C@@H](P)[C@H]2C[C@@H]12 | 0.0 |
| O=C1CC(C2CC2)P1 | 15.5 |
| O=C[C@@H]1P[C@H]1C1CC1 | 17.6 |
| O=C[C@@H]1P[C@@H]1C1CC1 | 19.0 |
| O=C=CC(P)C1CC1 | 24.9 |